[1,2] shift of a group, calculated (gas phase, no zero-point energy; closed-shell steps only; machine-learned potential)

(reaction energy; eV)
C1=NCNOC1 | [O-][NH+]1CC=NC1 | 0.59 ± 0.02
O=[N+]([O-])CF | O=NOCF | -0.25 ± 0.02
C[C@@H]1SOS[C@H]1C | CC1SS(=O)C1C | -0.50 ± 0.02
CC[C@@H](F)[C@H](O)S | CCC(F)[CH-][SH+]O | 2.02 ± 0.02
ClC1(C#CBr)CN1 | Cl/C([C]Br)=C1\CN1 | 1.52 ± 0.02
CSCF | [CH2-][S+](C)F | 1.36 ± 0.01
C=CC1=CC(=O)C=CC1([O-])O | C=CC1(O)C=C([O-])C=CC1=O | 0.14 ± 0.02
CC#CCB([S-])C#[O+] | CC#CCC(=O)B=S | 0.21 ± 0.02
CSC1=C(N)NCC1C | C[C@@H]1C[NH+]=C(N)[C@@]1(C)[S-] | 0.12 ± 0.03
C/C(O)=C/P(C)(=O)F | C/C(O)=C/OP(C)F | 1.77 ± 0.02